Calculated reaction energies (gas phase, no zero-point energy; relative to separate molecules; closed-shell steps only; from a machine-learned potential, ±2 kJ/mol)

reactant: C[C@H]1[C@@H:1]2[C@@H](N)C[C@:2]12[CH3:3]
product: C[C@H]1[CH2:1][C@@H](N)C[C:2]1=[CH2:3]
bonds: broken C1–C2, C3–H4; formed C1–H4
reaction energy: -110 kJ/mol

reactant: C[C@]12C[C@H](N)[C@H:3]1[C@@H:2]2[CH3:1]
product: C[C@]1([CH:2]=[CH2:1])C[C@H](N)[CH2:3]1
bonds: broken C1–H4, C2–C3; formed C3–H4
reaction energy: -26 kJ/mol

reactant: C[C@H]1[C@@H]2[C@@H](N)[CH2:1][C@@:2]21[CH3:3]
product: C[C@H]1[C@H]([C@@H](N)[CH3:1])[C:2]1=[CH2:3]
bonds: broken C1–C2, C3–H4; formed C1–H4
reaction energy: +23 kJ/mol

reactant: N#CC[CH:1]=[NH:2].NC(C=O)C[NH2:3]
product: N#CC[C@H:1]([NH2:2])[NH:3]C[C@H](N)C=O
bonds: broken N3–H4; formed C1–N3, N2–H4
reaction energy: -71 kJ/mol

reactant: N=CC[C:2]#[N:1].NC(C=O)C[NH2:3]
product: N=CC[C:2](=[NH:1])[NH:3]CC(N)C=O
bonds: broken N3–H4; formed N1–H4, C2–N3
reaction energy: -63 kJ/mol